Calculated barriers (electronic energies, gas phase; relative to separate molecules; closed-shell steps only; machine-learned potential)

**CC=C=C(CP)OCC**

| product | barrier (kJ/mol) | kind |
|---|---|---|
| C/C=C\C1(OCC)CP1 | 140 ± 3 |  |
| C/C=C/C(=O)CP.C=C | 203 ± 3 | loss of ethylene |
| CC=O.CCC#CCP | 209 ± 3 | loss of acetaldehyde |
| C=C(C#CC)OCC.P | 259 ± 9 |  |
| C/C=C(/CC)C(=O)CP | 277 ± 3 | [1,3] shift of a group |
| CCOC1=CC(C)PC1 | 314 ± 3 |  |

**SC1(Cl)CCN1**

| product | barrier (kJ/mol) | kind |
|---|---|---|
| Cl.S=C1CCN1 | 71 ± 2 | loss of hydrogen chloride |
| Cl.SC1=CCN1 | 119 ± 2 | loss of hydrogen chloride |
| [S-]C1(Cl)CC[NH2+]1 | 129 ± 2 | [1,3] hydrogen shift |
| CCNC(=S)Cl | 305 ± 2 |  |

**C/N=C(\C)POC=N**

| product | barrier (kJ/mol) | kind |
|---|---|---|
| C/N=C(\C)[P-]OC=[NH2+] | 108 ± 2 | [1,4] hydrogen shift |
| CN/C(C)=P/OC=N | 165 ± 3 | [1,3] hydrogen shift |
| C=C1POC(N)N1C | 194 ± 3 |  |

**C=CC(N)C=O.CC1=CSNO1**

| product | barrier (kJ/mol) | kind |
|---|---|---|
| C=C1ONS[C@@H]1[C@@H](C)[C@H](N)C=O | 132 ± 4 | addition |
| C=C1ONS[C@@H]1CC[C@@H](N)C=O | 153 ± 4 | addition |
| C=C[C@@H](C=O)N[C@H]1SNO[C@@H]1C | 237 ± 4 | addition |

**C1NCSNO1.OC1=C(O)ON1**

| product | barrier (kJ/mol) | kind |
|---|---|---|
| C1NCSNO1.O=C1ONC1O | 53 ± 4 | hydrogen shift, carried by another molecule |
| O=C=C(O)NO.[CH-]1[NH2+]CONS1 | 138 ± 4 |  |

**CCP[C@@H]1C[C@@H]1C**

| product | barrier (kJ/mol) | kind |
|---|---|---|
| CC/P=C/C(C)C | 265 ± 9 |  |
| CCC/C=P/CC | 265 ± 9 |  |
| CCC/C=P\CC | 286 ± 9 |  |
| C.C=P[C@@H]1C[C@@H]1C | 374 ± 9 | loss of methane |

**CCC#CN(O)CC**

| product | barrier (kJ/mol) | kind |
|---|---|---|
| CCN=C=C(O)CC | 196 ± 9 | [1,3] shift of a group |
| C=C.CCC=C=NO | 204 ± 2 | loss of ethylene |
| CCC=C=[N+]([O-])CC | 220 ± 2 | [1,4] hydrogen shift |

**CC/C(O)=C(/P)C(C)C=O**

| product | barrier (kJ/mol) | kind |
|---|---|---|
| CCC(=O)[C@@H](P)[C@H](C)C=O | 233 ± 3 | [1,3] hydrogen shift |
| CC/C(O)=C1/P[C@@H](O)[C@H]1C | 234 ± 3 |  |